Calculated reactions and barriers (gas phase, no zero-point energy; products apart; closed-shell steps only)

reactant: CCC(=[CH2:1])[CH:2](CC)[C:3](=N)[NH2:4]
product: CC/C([CH3:1])=[CH:2]/CC.N=[C:3]=[NH:4]
bonds: broken C2-C3, N4-H5; formed C1-H5
reaction energy: 0.97 ± 0.03 eV
barrier: 2.64 ± 0.03 eV

reactant: C=C(CC)C(CC)[C:1](=[NH:2])[NH2:3]
product: C=C(CC)C(CC)[C:1]#[N:2].[NH3:3]
bonds: broken C1-N3, N2-H4; formed N3-H4
reaction energy: 0.39 ± 0.03 eV
barrier: 2.80 ± 0.03 eV

reactant: CCC(C(=[NH:3])[NH2:4])[C:2](CC)=[CH2:1]
product: CC[C@H]1C(=[NH:4])[NH:3][CH2:1][C@H:2]1CC
bonds: broken N4-H5; formed C1-N3, C2-H5
reaction energy: -0.41 ± 0.03 eV
barrier: 3.41 ± 0.09 eV

reactant: C=C(CC)[CH:1](CC)[C:2](=N)[NH2:3]
product: C=C(CC)[C:1](CC)=[C:2]=N.[NH3:3]
bonds: broken C1-H4, C2-N3; formed N3-H4
reaction energy: 1.36 ± 0.03 eV
barrier: 3.55 ± 0.03 eV

reactant: CCC(C(=N)[NH2:3])[C:2](CC)=[CH2:1]
product: CC[C@H]1C(=N)[NH:3][CH2:1][C@@H:2]1CC
bonds: broken N3-H4; formed C1-N3, C2-H4
reaction energy: -0.48 ± 0.03 eV
barrier: 3.58 ± 0.09 eV

reactant: C=C(CC)[CH:1](CC)[C:2](=N)[NH2:3]
product: C=C(CC)[CH2:1]CC.N=[C:2]=[NH:3]
bonds: broken C1-C2, N3-H4; formed C1-H4
reaction energy: 1.00 ± 0.03 eV
barrier: 4.24 ± 0.03 eV

reactant: CC/C(=C/[NH2:1])[CH:2](C)[O:3][SiH3]
product: CC/C(C=[NH:1])=[CH:2]\C.[SiH3][OH:3]
bonds: broken N1-H4, C2-O3; formed O3-H4
reaction energy: 0.42 ± 0.03 eV
barrier: 1.31 ± 0.03 eV

reactant: CC/C(=C/[NH2:1])[CH:2](C)[O:3][SiH3]
product: CC/C(C=[NH:1])=[CH:2]/C.[SiH3][OH:3]
bonds: broken N1-H4, C2-O3; formed O3-H4
reaction energy: 0.51 ± 0.03 eV
barrier: 1.58 ± 0.03 eV

reactant: CC/[C:1](=C/[NH2:2])C(C)O[SiH3]
product: CC[C@@H:1](C=[NH:2])[C@@H](C)O[SiH3]
bonds: broken N2-H3; formed C1-H3
reaction energy: 0.05 ± 0.03 eV
barrier: 3.37 ± 0.03 eV

reactant: CC/C(=C/[NH2:1])[CH:2](O[SiH3])[CH3:3]
product: CC/C(C=[NH:1])=[CH:2]/O[SiH3].[CH4:3]
bonds: broken N1-H4, C2-C3; formed C3-H4
reaction energy: 0.73 ± 0.03 eV
barrier: 3.38 ± 0.03 eV

reactant: CC[CH:1](/C(C)=C(/C)[NH2:3])[CH2:2]C
product: CC/[CH:1]=C(\C)C(C)=[NH:3].C[CH3:2]
bonds: broken C1-C2, N3-H4; formed C2-H4
reaction energy: 0.64 ± 0.03 eV
barrier: 2.86 ± 0.03 eV

reactant: CCC(CC)/[C:1](C)=C(/C)[NH2:2]
product: CCC(CC)[CH:1](C)C(C)=[NH:2]
bonds: broken N2-H3; formed C1-H3
reaction energy: -0.10 ± 0.03 eV
barrier: 3.35 ± 0.03 eV

reactant: CC[CH:1]([CH2:2]C)/[C:3](C)=C(/C)N
product: C/C(N)=[CH:3]\C.CC/[CH:1]=[CH:2]/C
bonds: broken C1-C3, C2-H4; formed C3-H4
reaction energy: 0.99 ± 0.03 eV
barrier: 3.38 ± 0.09 eV

reactant: C[BH:1][CH2:2][CH:3](N)[F:4]
product: C[BH:1][F:4].N[CH:3]=[CH2:2]
bonds: broken B1-C2, C3-F4; formed B1-F4
reaction energy: -0.63 ± 0.02 eV
barrier: 0.21 ± 0.02 eV

reactant: CB[CH2:1][CH:2](N)[F:3]
product: CB/[CH:1]=[CH:2]/N.[FH:3]
bonds: broken C1-H4, C2-F3; formed F3-H4
reaction energy: 0.31 ± 0.02 eV
barrier: 1.63 ± 0.02 eV

reactant: CB[CH2:1][CH:2](N)[F:3]
product: CB/[CH:1]=[CH:2]\N.[FH:3]
bonds: broken C1-H4, C2-F3; formed F3-H4
reaction energy: 0.42 ± 0.02 eV
barrier: 1.65 ± 0.02 eV

reactant: CBC[CH:1]([NH2:2])[F:3]
product: CBC[CH:1]=[NH:2].[FH:3]
bonds: broken C1-F3, N2-H4; formed F3-H4
reaction energy: 0.72 ± 0.02 eV
barrier: 2.02 ± 0.02 eV

reactant: CB[CH2:1][CH:2](F)[NH2:3]
product: CB/[CH:1]=[CH:2]/F.[NH3:3]
bonds: broken C1-H4, C2-N3; formed N3-H4
reaction energy: 0.81 ± 0.02 eV
barrier: 2.41 ± 0.02 eV

reactant: O=C=[C:1]=C[NH:2][CH2:3][OH:4]
product: O=C=[CH:1]C=[NH:2].[CH2:3]=[O:4]
bonds: broken N2-C3, O4-H5; formed C1-H5
reaction energy: 0.57 ± 0.02 eV
barrier: 1.01 ± 0.02 eV

reactant: O=C=C=C[NH:1][CH2:2][OH:3]
product: O=C=C=C[NH2:1].[CH2:2]=[O:3]
bonds: broken N1-C2, O3-H4; formed N1-H4
reaction energy: 0.87 ± 0.02 eV
barrier: 2.59 ± 0.02 eV

reactant: O=[C:1]=C=[CH:2][NH:3][CH2:4]O
product: O=[CH:1]C#[CH:2].O[CH:4]=[NH:3]
bonds: broken C2-N3, C4-H5; formed C1-H5
reaction energy: 1.10 ± 0.02 eV
barrier: 2.66 ± 0.03 eV

reactant: O=C=C=C[NH:1][CH2:2][OH:3]
product: O=C=C=C[N:1]=[CH2:2].[OH2:3]
bonds: broken N1-H4, C2-O3; formed O3-H4
reaction energy: 1.14 ± 0.02 eV
barrier: 2.81 ± 0.02 eV

reactant: N#CSN1[C@@H:1]2[CH2:2][O:3][C@:4]12C#N
product: N#CSN([CH:1]=[CH2:2])[C:4](C#N)=[O:3]
bonds: broken C1-C4, C2-O3
reaction energy: -2.06 ± 0.03 eV
barrier: 1.61 ± 0.09 eV

reactant: N#CS[N:1]1[C@@]2(C#N)O[CH2:3][C@H:2]21
product: N#CS[NH:1]C1(C#N)O[CH:3]=[CH:2]1
bonds: broken N1-C2, C3-H4; formed N1-H4
reaction energy: -0.80 ± 0.03 eV
barrier: 2.67 ± 0.03 eV